Loss of hydrogen bromide, calculated barrier and reaction energy (electronic energies, gas phase; products apart; closed-shell steps only; ±0.6 kcal/mol)

(barrier, reaction energy; kcal/mol)
CPOC(Br)(CO)CNN → Br.CPO/C(=C/O)CNN: 30.2, 19.4
CSCC1(Br)CSCO1 → Br.CSCC1=CSCO1: 34.9, 20.1
N=CC([SiH3])=C=NNCBr → Br.C=NN=C=C([SiH3])C=N: 35.3, 18.2
CC(C)C(C)(Br)CN → Br.CC(C)=C(C)CN: 42.6, 22.4
F/C=C1\SC(Br)CNC1=S → Br.F/C=C1\SC=CNC1=S: 43.7, 12.1
CC(C)C(C)(Br)CN → Br.C/C(=C\N)C(C)C: 45.1, 17.9
CC1(C)C(F)=C(O)C1(Br)CN → Br.CC1(C)C(F)=C(O)/C1=C/N: 46.5, 21.5
C[C@@H](N)[C@](C)(F)Br → Br.C/C(N)=C(\C)F: 51.6, 17.7
BrCCC1NCO1 → Br.C=CC1NCO1: 61.6, 22.9
C[C@@H]1N[C@H](Cl)[C@@]1(C)Br → Br.CC1=C(C)C(Cl)N1: 61.6, 23.0
C=C(Br)[C@@H]1OC[C@H]1F → Br.C#C[C@@H]1OC[C@H]1F: 70.0, 35.5
F/C=C1\SC(Br)CNC1=S → Br.[CH]S/C(=C\F)C(=S)N=C: 92.3, 94.4